Lowest calculated barriers found (gas phase, no zero-point energy; relative to separate molecules; machine-learned potential, ±0.5 kcal/mol)

reaction, barrier, reaction energy (kcal/mol)
Br.C=C=CCC >> CC/C=C(/C)Br  29  -34
Br.C=C=CCC >> CC/C=C(\C)Br  32  -33
Br.C=C=CCC >> C=CC(Br)CC  32  -32
Br.C=C=CCC >> C=C(Br)CCC  34  -32